Calculated reactions (gas phase, electronic energies; relative to separate molecules; closed-shell steps only)

From COC(=O)C(F)=C1CC1
→ C=C1COC(OC)=C1F: Ea = 43.6 ± 0.7 kcal/mol
→ C=C(COC)C(F)=C=O: Ea = 54.2 ± 0.6 kcal/mol
→ CO.O=C=C(F)C1=CC1: Ea = 73.9 ± 0.6 kcal/mol
→ COC(=O)[C@]1(F)[C@@H]2C[C@@H]21: Ea = 78.1 ± 0.6 kcal/mol

---

From ClCCN1OO1.F[Si]1=C[C]NC1
→ [O-]N(CCCl)O[Si]1(F)C=C=[NH+]C1: Ea = -2.8 ± 0.8 kcal/mol

---

From C=C1[C@@H]2CC[C@@]1(C)ONC2
→ CC1=C(C)C(CN=O)CC1: Ea = 41.0 ± 0.7 kcal/mol
→ CC1=C2CN(O)CC2CC1: Ea = 86.6 ± 2.2 kcal/mol
→ C=NOC1(C)CCCC1=C: Ea = 104.2 ± 0.7 kcal/mol
→ C=C1ONCC(CC)C1=C: Ea = 107.0 ± 0.7 kcal/mol

---

From C/C=C1\OC(=O)C(O)O1
→ CCC(=O)OC(=O)C=O: Ea = 41.1 ± 0.4 kcal/mol
→ CC=C=O.O=CO.[C-]#[O+]: Ea = 49.3 ± 0.4 kcal/mol
→ C/C=C(/O)OC(=O)C=O: Ea = 51.3 ± 0.4 kcal/mol
→ C[C@@H]1C(=O)O[C@@H](O)C1=O: Ea = 58.9 ± 0.4 kcal/mol
→ C=C[C@@]12O[C@@H](O)[C@]1(O)O2: Ea = 78.7 ± 0.5 kcal/mol

---

From C/N=C/C1CCC(=S)OC1
→ C=C(/C=N/C)CCC(=O)S: Ea = 58.2 ± 0.7 kcal/mol
→ C/N=C/C(C=O)CCC=S: Ea = 73.5 ± 0.7 kcal/mol

---

From CONC#CCl.NCC#COCl
→ CONC1=C(Cl)C1(CN)C(=O)Cl: Ea = 1.6 ± 2.2 kcal/mol
→ CON=C=C(Cl)C(=C=O)CN.Cl: Ea = 2.6 ± 2.2 kcal/mol

---

From C[C@@H]1C[C@@H]2O[C@]2(C=O)[C@H]1N
→ C[C@@H]1CC(=O)[C@H](C=O)[C@H]1N: Ea = 60.0 ± 2.1 kcal/mol
→ C[C@@H]1C=CO/C(=C/O)[C@H]1N: Ea = 72.5 ± 0.7 kcal/mol
→ C[C@@H]1C[C@H](O)C(=C=O)[C@H]1N: Ea = 75.1 ± 0.7 kcal/mol
→ C/C(=C\N)CC1O/C1=C/O: Ea = 75.8 ± 0.7 kcal/mol

---

From CP(C)(=O)c1cccc(F)c1
→ C=[P+](C)[O-].Fc1ccccc1: Ea = 92.9 ± 0.8 kcal/mol
→ C.C=[P+]([O-])c1cccc(F)c1: Ea = 96.0 ± 0.8 kcal/mol

---

From C=C1C=CC(=[SH+])C=C1
→ [CH2+]C1=CCC(=S)C=C1: Ea = 63.2 ± 0.6 kcal/mol
→ CC1=C=CC(=[SH+])C=C1: Ea = 79.4 ± 0.6 kcal/mol
→ [SH+]=C1C=CC2(C=C2)C1: Ea = 124.7 ± 2.1 kcal/mol

---

From CS[Si@@H]1[C@H](Cl)COCN1O
→ CS[Si@]1(O)NCOC[C@H]1Cl: Ea = 37.5 ± 0.8 kcal/mol
→ CS[Si@@H](O)N1COC[C@H]1Cl: Ea = 43.5 ± 2.1 kcal/mol
→ CS[Si@H]1N=COC[C@H]1Cl.O: Ea = 62.6 ± 0.7 kcal/mol
→ CS[Si-]1C(Cl)COCN1[OH2+]: Ea = 62.7 ± 0.7 kcal/mol

---

From C=N[C@@H]1N[C@H]1N=O
→ C=N/C=[NH+]\C=N\[O-]: Ea = 27.3 ± 0.5 kcal/mol
→ C=N/C=[NH+]/C=N/[O-]: Ea = 29.4 ± 2.1 kcal/mol
→ C=NC1N/C1=N/O: Ea = 65.6 ± 0.5 kcal/mol

---

From C=C1N[C@@H]([SiH3])[C@H](O)[C@H]1C
→ C=C1NC([SiH3])C=C1C.O: Ea = 66.0 ± 0.6 kcal/mol
→ C[C@@H]1[C@@H](O)[C@H]([SiH3])N2C[C@@H]12: Ea = 74.2 ± 0.6 kcal/mol
→ C/C=C(/C)N/C([SiH3])=C/O: Ea = 84.2 ± 2.1 kcal/mol
→ C=C(NC[SiH3])C(C)C=O: Ea = 86.5 ± 0.6 kcal/mol